Calculated relative energies of isomers, kcal/mol (gas phase, electronic energies; best shapes found)

CCC1=CSCC1  0.0
C/C=C(\C=S)CC  14.1 ± 0.5
C=CC(C=S)CC  21.5 ± 0.5
CCC1[C]SCC1  42.1 ± 0.5

COCC(=C=O)CC(C)=O  0.0
COC[C@H]1C[C@@H]2O[C@@H]2C1=O  4.5 ± 0.4
COCC(=C=O)CCC=O  6.2 ± 0.4
COC[C@]12C[C@H]1OCC2=O  10.0 ± 0.4
COCC(=C=O)CC1CO1  27.8 ± 0.4

C[C@@H](F)C(=O)[C@@H]([SiH3])CC=N  0.0
C[C@@H](F)C(=O)[C@@H]([SiH3])/C=C/N  2.8 ± 0.7
C/C(F)=C1/O[C@H](N)C[C@@H]1[SiH3]  4.6 ± 0.7
C/C(F)=C(/O)C([SiH3])CC=N  13.2 ± 0.7
C/C(F)=C(/O)C([SiH3])/C=C/N  14.5 ± 0.7
CC(F)=C=C([SiH3])CC(N)O  26.8 ± 0.7

CC(=O)OC(=O)C(=O)c1cccs1  0.0
C=C1OC(=O)C(O)(c2cccs2)O1  15.3 ± 0.9
C=C(O)OC(=O)C(=O)c1cccs1  18.5 ± 0.9
C[C@]12OC(=O)C(=C3SC=C[C@H]3O1)O2  77.9 ± 0.9

O=C(CF)C(=O)c1ccncc1  0.0
O=C(/C(O)=C\F)c1ccncc1  4.9 ± 0.8
O=C(C1=CC=[N+]=CC1)/C([O-])=C\F  63.5 ± 2.2
O=C(CF)/C([O-])=C1/C=C[N+]#CC1  76.3 ± 2.2

[CH2-][S+]1CC(c2ccc(C)cc2)C(=O)O1  0.0
Cc1ccc(C(=C=O)CS(C)=O)cc1  2.9 ± 1.0
Cc1ccc(C2[CH-][S+](C)OC2=O)cc1  14.9 ± 1.0
Cc1ccc(/C([C-]=O)=C/[S+](C)O)cc1  27.4 ± 1.0

CCC(C(=N)C=N)C(C)C  0.0
CC[C@H]1C(C)(C)[C@@]1(N)C=N  8.9 ± 0.7
CCC(C(N)=C=N)C(C)C  15.4 ± 0.7

N=C1SCNC1O  0.0
C=NC(O)C(N)=S  2.2 ± 0.5
N#CC(O)NCS  10.3 ± 0.5
N=C(C=O)SCN  10.8 ± 0.5
C=NC(O)C(=N)S  13.9 ± 0.5

C=C(/N=C/C)C(Br)=C=S  0.0
CC1CC(C(Br)=C=S)=N1  3.7 ± 0.6
CC1CC(=S)C(Br)=C=N1  11.7 ± 0.6

CC(=O)C(=O)c1ccncc1  0.0
O=CCC(=O)c1ccncc1  2.5 ± 0.8
C=C([O-])C(=O)C1=CC=[N+]=CC1  68.3 ± 2.2